Loss of formaldehyde, calculated (gas phase, no zero-point energy; relative to separate molecules; closed-shell steps only)

(barrier; eV)
COCC(=O)[C@@]1(O)C[C@@H]1C>>C=C(O)[C@@]1(O)C[C@@H]1C.C=O  2.73 ± 0.02
C1ONC2(CNCS2)O1>>C=O.O=C1CNCSN1  1.95 ± 0.03
CCC(=O)C(C)(CN)OC>>C=O.CC/C(O)=C(/C)CN  2.62 ± 0.03
O=C(Br)C#CO.OCOC#CCl>>C=O.O=C=C=C(O)Br.O=C=CCl  -0.15 ± 0.04
COC[O+](CO)[B-](F)(F)F>>C=O.C[O+](CO)[B-](F)(F)F  3.42 ± 0.03
OC/N=C\B(O)CO>>C=O.N=CB(O)CO  2.05 ± 0.02
COCCC(C)=C(C)C>>C=O.CCC(C)=C(C)C  3.98 ± 0.09
COC1(C)C=CCC1>>C=O.CC1=CCCC1  2.01 ± 0.02
C/C(Br)=N/C(C)(CO)CO>>C/C(CO)=N\C(C)Br.C=O  2.45 ± 0.03
C=C(C)C(P)(CO)OC>>C=O.COC(P)=C(C)C  1.92 ± 0.03
CC(N)(O)C#COCO>>C=O.CC(N)(O)C=C=O  1.05 ± 0.03
N/C=C/C/C=C(\Br)OCO>>C=O.N/C=C/CCC(=O)Br  1.28 ± 0.03